Computed reactions, easiest found (electronic energies, gas phase; products apart; closed-shell steps only)

Reactant: Br[C@H]1C[C@@H]2C[C@H]1CN2
Product: Br.C1=C[C@@H]2C[C@H]1CN2
Reaction energy: 26.1 ± 0.6 kcal/mol
Barrier: 54.3 ± 0.6 kcal/mol

Reactant: Br[C@H]1C[C@@H]2C[C@H]1CN2
Product: NC[C@@H]1CC=C[C@@H]1Br
Reaction energy: 5.4 ± 0.6 kcal/mol
Barrier: 64.7 ± 0.6 kcal/mol

Reactant: Br[C@H]1C[C@@H]2C[C@H]1CN2
Product: C[C@H](Br)[C@H]1CC=NC1
Reaction energy: 1.0 ± 0.6 kcal/mol
Barrier: 99.2 ± 0.6 kcal/mol

Reactant: Br[C@H]1C[C@@H]2C[C@H]1CN2
Product: C[C@H]1CN=CC[C@@H]1Br
Reaction energy: -0.2 ± 0.6 kcal/mol
Barrier: 102.1 ± 0.6 kcal/mol

Reactant: Br[C@H]1C[C@@H]2C[C@H]1CN2
Product: C=N[C@H]1CC[C@@H](Br)C1
Reaction energy: 8.2 ± 0.6 kcal/mol
Barrier: 111.8 ± 0.6 kcal/mol

Reactant: C=C1CCN(C(=O)O)C1=O
Product: C=C1CCNC1=O.O=C=O
Reaction energy: 2.6 ± 0.7 kcal/mol
Barrier: 55.1 ± 0.7 kcal/mol

Reactant: C=C1CCN(C(=O)O)C1=O
Product: O=C=C1CCN=C(O)OC1
Reaction energy: 49.7 ± 0.7 kcal/mol
Barrier: 76.7 ± 0.7 kcal/mol

Reactant: C=C1CCN(C(=O)O)C1=O
Product: CC(=C=O)C/C=N/C(=O)O
Reaction energy: 39.5 ± 0.7 kcal/mol
Barrier: 92.4 ± 0.8 kcal/mol

Reactant: C=C1CCN(C(=O)O)C1=O
Product: C=C(C=O)C/C=N/C(=O)O
Reaction energy: 36.1 ± 0.7 kcal/mol
Barrier: 93.4 ± 0.7 kcal/mol

Reactant: C=C1CCN(C(=O)O)C1=O
Product: C=CC(=C)/C(O)=N/C(=O)O
Reaction energy: 26.6 ± 0.7 kcal/mol
Barrier: 115.1 ± 2.1 kcal/mol